Isomers, calculated energies in kJ/mol (gas phase, electronic energies; best shapes found; ±3 kJ/mol)

isomer,energy
CC#CC(/C=C(/C)NC)=C/C,0
CC#CC1=C[C@](C)(NC)[C@H]1C,51
C=CC(C)(C=C=C=CC)NC,91
CC=C=C1[C@H](C)[C@]2(NC)C[C@H]12,106

isomer,energy
CC1=C(Cl)CCC(C)(Br)C1,0
CC1=C(Cl)CCC1(C)CBr,24
C[C@]12C[C@@]1(CBr)CC[C@@H]2Cl,52
C[C@]1(CBr)C[C@@H]2[C@@H](Cl)[C@@]21C,163

isomer,energy
C=NC(Br)=C=CCC(=O)F,0
FC1(Br)CCN=C=C=CO1,115
C=NC#C[C@H]1C[C@@](F)(Br)O1,137

isomer,energy
CC(C=O)CBS,0
CC(C)C1(O)BS1,56
C[C@H]1C[C@@]1(O)BS,58
CC1C[BH-]2[SH+]C21O,139